Calculated barriers (gas phase, no zero-point energy; relative to separate molecules; closed-shell steps only; machine-learned potential)

C/C(F)=C(\N)Cl.C=C(F)C(=O)S

| product | barrier (kcal/mol) |
|---|---|
| CC(F)(C/C(F)=C(\[O-])S)C(=[NH2+])Cl | 25.2 ± 0.8 |
| C[C@](F)(C(=N)Cl)[C@](C)(F)C(=O)S | 29.8 ± 0.8 |
| C=C(F)C(O)(S)N/C(Cl)=C(\C)F | 42.4 ± 0.8 |
| C=C(F)[C@@H](S)O[C@](N)(Cl)C(=C)F | 50.6 ± 0.9 |

NOC(=O)C1(Br)CO1

| product | barrier (kcal/mol) |
|---|---|
| NOC(=O)C(=O)CBr | 40.3 ± 0.6 |
| NOC(=O)C(Br)C=O | 54.5 ± 2.1 |

CP[C@@](N)(C=O)[C@H](C)Cl

| product | barrier (kcal/mol) |
|---|---|
| C[C@H](Cl)[C@]1(N)[C@@H](O)P1C | 46.4 ± 0.6 |
| C/P=C(/N)C(C)Cl.C=O | 57.4 ± 0.7 |
| C[C@H](Cl)[C@]1(N)COP1C | 76.6 ± 0.7 |

BrCCCCBr.OC=C=C1CN1

| product | barrier (kcal/mol) |
|---|---|
| O/C=C(\CCCCBr)C1(Br)CN1 | 65.2 ± 0.9 |
| O[C@@H](/C=C1\CN1)[C@@H](CBr)CCBr | 92.5 ± 0.8 |

FC1=CC(N=S)C=C1F

| product | barrier (kcal/mol) |
|---|---|
| FC1=C(F)[C@@H]2SN3[C@@H]2[C@@H]13 | 22.9 ± 2.1 |
| FC1=C(F)CC(N=S)=C1 | 27.4 ± 2.1 |
| FC1=C(F)C(N=S)C=C1 | 27.8 ± 2.1 |

C=C(O)C(O)NC

| product | barrier (kcal/mol) |
|---|---|
| C=C(O)C=O.CN | 37.4 ± 0.5 |
| C=C(O)/C=N/C.O | 53.9 ± 0.5 |
| CN[C@@H]1O[C@]1(C)O | 65.1 ± 0.5 |